Calculated reactions, lowest barriers found (electronic energies, gas phase; products apart; closed-shell steps only)

From COC(NO)OC
1. CO.CO/C=N/O; ΔE 33 ± 2 kJ/mol, activation energy 231 ± 2 kJ/mol
2. CO.CO/C=N\O; ΔE 48 ± 2 kJ/mol, activation energy 233 ± 2 kJ/mol
3. COC(N)(O)OC; ΔE -202 ± 2 kJ/mol, activation energy 280 ± 2 kJ/mol
4. COC(=N)OC.O; ΔE -164 ± 2 kJ/mol, activation energy 296 ± 2 kJ/mol
5. CONC(O)OC; ΔE -12 ± 2 kJ/mol, activation energy 306 ± 2 kJ/mol
6. COC(=NO)OC.[H][H]; ΔE 87 ± 2 kJ/mol, activation energy 398 ± 2 kJ/mol


From CC/C=C(/C(N)=O)C(O)CCl
1. CC/C=C(/C(=N)O)C(O)CCl; ΔE 70 ± 3 kJ/mol, activation energy 212 ± 3 kJ/mol
2. CCC[C@@]1(C(N)=O)O[C@H]1CCl; ΔE 62 ± 3 kJ/mol, activation energy 318 ± 3 kJ/mol
3. C.C=C/C(C(N)=O)=C(/O)CCl; ΔE 44 ± 3 kJ/mol, activation energy 336 ± 9 kJ/mol
4. CCC[C@@]1([C@H](O)CCl)OC1=N; ΔE 160 ± 3 kJ/mol, activation energy 337 ± 3 kJ/mol
5. C/C=C/C(=C(\[NH3+])[O-])C(O)CCl; ΔE 174 ± 3 kJ/mol, activation energy 357 ± 3 kJ/mol
6. CC/C=C/C(N)=O.O=CCCl; ΔE 86 ± 3 kJ/mol, activation energy 379 ± 3 kJ/mol
7. CC/C=C(\C=O)C(N)=O.CCl; ΔE 57 ± 3 kJ/mol, activation energy 407 ± 3 kJ/mol


From C=NC1=C(/C=C\CC)N1O
1. C=N[C]C(/C=C\CC)=N\O; ΔE -74 ± 3 kJ/mol, activation energy 96 ± 3 kJ/mol
2. CC/C=C\C1=NC/1=N\CO; ΔE -209 ± 3 kJ/mol, activation energy 108 ± 3 kJ/mol
3. C=NC(=C=CCCC)N=O; ΔE -52 ± 3 kJ/mol, activation energy 160 ± 3 kJ/mol
4. CCC=C=C1/C(=N\C)N1O; ΔE 44 ± 3 kJ/mol, activation energy 233 ± 3 kJ/mol